Isomers by computed energy, kJ/mol (gas phase, no zero-point energy; best shapes found; ±1.7 kJ/mol)

isomer,energy
CCC1CCCC(C)(C)C1,0
CC1CCCCC(C)(C)C1,30
C=CC(C)(C)CC(C)CC,99